Calculated relative energies of isomers, kcal/mol (gas phase, electronic energies; best shapes found; from a machine-learned potential)

| isomer | energy |
|---|---|
| CC(P)=C=CC=O | 0.0 |
| CC(=P)C1=CCO1 | 9.9 ± 0.5 |
| C=C(P)C1=CCO1 | 13.2 ± 0.5 |
| C/C(P)=C1/C=CO1 | 15.8 ± 0.5 |
| CC(=P)C1C=CO1 | 16.3 ± 0.5 |

| isomer | energy |
|---|---|
| CCCCC(=O)CC | 0.0 |
| C/C=C/C(O)CCC | 15.0 ± 0.3 |
| CC/C=C/C(O)CC | 15.1 ± 0.3 |
| CCC(O)C1CCC1 | 20.6 ± 0.3 |
| C=CC(CC)OCC | 24.6 ± 0.3 |
| CCC[C@H]1O[C@@H]1CC | 24.6 ± 0.3 |

| isomer | energy |
|---|---|
| CNC(C)=O | 0.0 |
| CNCC=O | 27.2 ± 0.3 |
| C/N=C/CO | 27.5 ± 0.3 |
| CN/C=C/O | 34.8 ± 0.4 |
| CNC1CO1 | 44.1 ± 0.3 |

| isomer | energy |
|---|---|
| CCC1=C(C)N(C)CCO1 | 0.0 |
| CC/C=C(\C)N(C)CC=O | 6.9 ± 0.7 |
| CC=C=C(C)N(C)CCO | 26.8 ± 0.7 |
| CCC1OC[CH-][N+](C)=C1C | 31.9 ± 0.7 |
| CCC1=C(C)[NH+](C)C[CH-]O1 | 68.2 ± 0.7 |